Calculated relative energies of isomers, kcal/mol (gas phase, no zero-point energy; best shapes found; machine-learned potential, ±0.6 kcal/mol)

O=C1C=C(Cl)SC1  0
O=C(Cl)C#CCS  36
O=C(C#CCl)CS  48
O=C1C(Cl)=C1CS  49
OC1=C=C(Cl)SC1  52
O/C(C#CCl)=C/S  54
OC1(C#CCl)CS1  57
SC(Cl)=C=C1CO1  75

---

CO/C(NC=O)=C(\C)N  0
COC(/N=C/O)=C(\C)N  9
C[OH+]C(/N=C\[O-])=C(\C)N  52
[CH2-]/C([NH3+])=C(/NC=O)OC  56

---

Cc1cnc(O)nc1N  0
Cc1c[nH]c(=O)nc1N  1
Cc1cnc(=O)[nH]c1N  9
Cc1c[nH]c(O)nc1=N  15
C/C(=C/N)C(=N)N=C=O  31
CC1C=[NH+]C([O-])=NC1=N  43

---

CO/C(C)=C\C(N)=O  0
CO/C(N)=C\C(C)=O  10
CO/C(C)=C\C(=N)O  12
COC(C)=C=C(N)O  39